Lowest calculated barriers found (gas phase, no zero-point energy; reactants and products apart; machine-learned potential)

O=[C-]C12O[S+]1C2CCl
- O=C(C#[O+])C([S-])CCl: barrier 0.74 ± 0.09 eV, reaction energy 0.11 ± 0.09 eV
- O=C1SC(CCl)C1=O: barrier 0.74 ± 0.09 eV, reaction energy -2.58 ± 0.02 eV
- [O+]#C/C(=C/CCl)O[S-]: barrier 1.58 ± 0.09 eV, reaction energy 1.13 ± 0.09 eV
O=C1CC=C1Br.OC1CN=C1S
- O=C1C[C@H](N2CC(O)=C2S)[C@H]1Br: barrier 1.28 ± 0.04 eV, reaction energy -0.76 ± 0.04 eV  (addition)
- O=C1CC[C@]1(Br)[C@@]1(S)N=C[C@H]1O: barrier 1.36 ± 0.04 eV, reaction energy -1.07 ± 0.04 eV  (addition)
- O[C@]1(O[C@@H]2CN=C2S)CC=C1Br: barrier 1.62 ± 0.04 eV, reaction energy -0.39 ± 0.04 eV  (addition)
- O=C1C[C@H](SC2=NC[C@@H]2O)[C@H]1Br: barrier 1.99 ± 0.04 eV, reaction energy -1.10 ± 0.04 eV  (addition)
CC=C=C(C)CN(O)S
- CC=C=C(C)CN=S.O: barrier 1.75 ± 0.03 eV, reaction energy -0.41 ± 0.09 eV  (loss of water)
- CC=C=C(C)/C=N/S.O: barrier 2.21 ± 0.03 eV, reaction energy -1.38 ± 0.03 eV  (loss of water)
- CC=C=C(C)CN=O.S: barrier 2.32 ± 0.09 eV, reaction energy 0.55 ± 0.03 eV  (loss of hydrogen sulfide)
- CCC1=C(C)CN(S)O1: barrier 2.70 ± 0.03 eV, reaction energy -1.10 ± 0.03 eV